[1,3] hydrogen shift: 6 computed examples (gas phase, electronic energies; closed-shell steps only; from a machine-learned potential, ±2 kJ/mol)

(reaction energy, barrier; kJ/mol)
C[C@@H]1CN[C@](N)(S)O1>>C[C@@H]1C[NH2+][C@](N)([S-])O1  62  120
CN/C(N)=C(/C)P>>CNC(=N)C(C)P  -27  224
C=CC1(C)C=CCC=C1O>>C=CC1(C)C=CCCC1=O  -39  249
C#CC(=C)C(=C)N>>C#CC(=C)C(C)=N  -17  273
C[Si](C)(C)CS(=O)(=O)O>>C[Si](C)(C)C=S(=O)(O)O  178  274
O=C(O)/C=C\CC(=O)O>>O=C(O)CC=C=C(O)O  173  331